Calculated reaction energies (electronic energies, gas phase; ±0.6 kcal/mol)

O=C1NCN/C1=C/O

| product | reaction energy (kcal/mol) | kind |
|---|---|---|
| O=CC1=C(O)NCN1 | 13.1 | [1,5] hydrogen shift |
| [O-]C1=NC[NH2+]/C1=C/O | 33.6 | hydrogen shift |